Calculated reaction path (gas phase, electronic energies; ±2 kJ/mol)

C=C=NC(=C)C=C → C=C=CCCC#N ([3,3] sigmatropic shift)

14
reactant, positions in Å
C -0.187 -0.921 -2.835
C -0.246 -0.001 -1.901
N -0.315 0.930 -1.110
C -0.222 0.774 0.300
C -0.312 1.881 1.045
C -0.049 -0.582 0.840
C 0.679 -0.865 1.923
H 0.763 -1.194 -3.265
H -1.088 -1.408 -3.173
H -0.292 1.822 2.122
H -0.416 2.844 0.570
H -0.531 -1.383 0.293
H 1.214 -0.092 2.458
H 0.757 -1.877 2.290

14
transition state, 135 kJ/mol above the reactant
C -1.372 -1.324 0.527
C -1.592 0.042 0.548
N -1.124 1.114 0.244
C 0.391 1.104 -0.259
C 0.988 2.280 -0.115
C 0.740 -0.172 -0.772
C 0.535 -1.287 0.048
H -1.893 -1.856 -0.262
H -1.380 -1.843 1.478
H 2.037 2.389 -0.343
H 0.430 3.132 0.244
H 0.695 -0.301 -1.848
H 0.847 -1.201 1.082
H 0.691 -2.269 -0.381

14
product, -68 kJ/mol relative to the reactant
C -1.335 -1.229 0.363
C -1.915 0.069 0.706
N -2.353 1.102 0.985
C 1.158 0.942 -0.586
C 1.633 2.133 -0.333
C 0.663 -0.247 -0.813
C 0.197 -1.163 0.284
H -1.753 -1.547 -0.593
H -1.647 -1.953 1.115
H 2.693 2.298 -0.207
H 0.966 2.979 -0.244
H 0.531 -0.576 -1.838
H 0.591 -0.824 1.240
H 0.566 -2.174 0.110

Changing bonds at start, saddle and product (Å; atoms numbered as listed): N3–C4 1.42, 1.60, 3.85; C1–C7 4.84, 1.97, 1.54


CC[C@H]1NC(=O)[C@H]1C → CC=C=O.CCC=N (retro-[2+2] cycloaddition)

19
reactant, positions in Å
C 1.953 1.071 0.392
C 0.492 1.023 0.819
C -0.063 -0.385 0.837
N -1.469 -0.479 1.243
C -1.916 -1.045 0.083
O -3.006 -1.381 -0.299
C -0.496 -1.057 -0.509
C -0.342 -0.323 -1.823
H 2.574 0.473 1.060
H 2.330 2.092 0.413
H 2.086 0.687 -0.618
H 0.396 1.436 1.826
H -0.122 1.649 0.170
H 0.585 -1.031 1.435
H -1.953 -0.218 2.087
H -0.122 -2.077 -0.587
H -0.683 0.708 -1.750
H -0.950 -0.817 -2.579
H 0.692 -0.320 -2.166

19
transition state, 222 kJ/mol above the reactant
C 1.652 1.429 0.567
C 0.285 1.213 1.199
C -0.025 -0.219 1.481
N -1.249 -0.713 1.295
C -1.542 -0.556 -0.156
O -2.555 -0.035 -0.577
C -0.388 -1.024 -0.837
C -0.324 -0.962 -2.327
H 2.439 0.964 1.163
H 1.874 2.491 0.489
H 1.674 0.988 -0.428
H 0.251 1.730 2.166
H -0.506 1.637 0.582
H 0.661 -0.761 2.129
H -1.539 -1.559 1.757
H 0.209 -1.763 -0.321
H -0.743 -0.025 -2.692
H -0.896 -1.772 -2.786
H 0.706 -1.054 -2.672

19
product, 139 kJ/mol relative to the reactant
C 1.980 1.061 1.282
C 0.489 1.031 1.609
C 0.088 -0.291 2.178
N -0.691 -1.082 1.553
C -1.812 0.024 -1.098
O -2.568 0.748 -0.587
C -0.963 -0.766 -1.715
C -0.795 -0.762 -3.210
H 2.583 0.838 2.163
H 2.274 2.044 0.917
H 2.217 0.327 0.515
H 0.260 1.808 2.342
H -0.107 1.223 0.719
H 0.522 -0.548 3.149
H -0.837 -1.935 2.089
H -0.404 -1.426 -1.070
H -1.471 -0.052 -3.681
H -1.003 -1.747 -3.629
H 0.222 -0.489 -3.490

Changing bonds at start, saddle and product (Å; atoms numbered as listed): C3–C7 1.56, 2.48, 4.06; N4–C5 1.37, 1.49, 3.08


Cl[C@]12O[C@H]1[SiH2]S2 → O=CC1(Cl)[SiH2]S1

9
reactant, positions in Å
Cl 1.867 -1.467 -1.512
C 0.840 -0.288 -0.772
O 1.454 0.694 -0.006
C 0.496 -0.205 0.659
Si -1.229 0.459 0.334
S -0.607 0.290 -1.718
H 0.936 -0.863 1.395
H -1.525 1.820 0.806
H -2.305 -0.472 0.708

9
transition state, 149 kJ/mol above the reactant
Cl 2.073 -0.896 -1.710
C 0.633 -0.621 -0.866
O 1.543 0.606 0.833
C 0.597 -0.273 0.615
Si -1.155 0.533 0.313
S -0.803 -0.224 -1.705
H 0.538 -1.192 1.232
H -1.075 1.995 0.300
H -2.423 0.038 0.884

9
product, -72 kJ/mol relative to the reactant
Cl 1.782 0.556 -1.286
C 0.442 -0.105 -0.371
O 1.991 -1.039 1.193
C 0.860 -0.933 0.804
Si -1.145 0.863 -0.298
S -0.916 -0.911 -1.360
H 0.012 -1.438 1.299
H -1.159 2.133 -1.023
H -1.940 0.841 0.936

Changing bonds at start, saddle and product (Å; atoms numbered as listed): C2–O3 1.39, 2.28, 2.39; C4–Si5 1.88, 1.95, 2.91; C2–Si5 2.46, 2.43, 1.86